Computed reactions and their energies (gas phase, no zero-point energy; products in contact; ±0.02 eV)

reaction, reaction energy (eV)
CC(C)/C(CBr)=N\[OH2+] >> CC(C)C#[N+]CBr.O  -2.19
CC(C)/C(CBr)=N\[OH2+] >> CC(C)[N+]#CCBr.O  -2.19
CC(C)/C(CBr)=N\[OH2+] >> CC(C)/C(CBr)=[NH+]\O  -1.14
CC(C)/C(CBr)=N\[OH2+] >> C.C/C=C(\CBr)N=[OH+]  0.91
CC(C)/C(CBr)=N\[OH2+] >> Br.C=C(N=[OH+])C(C)C  0.66